Computed reactions, easiest found (electronic energies, gas phase; products apart; ±0.6 kcal/mol)

FC1(SC#CCl)CN1

| product | reaction energy (kcal/mol) | barrier (kcal/mol) | kind |
|---|---|---|---|
| N=C(F)CC(Cl)=C=S | -44.6 | 42.2 |  |
| FC1=NC1.S=C=CCl | 16.1 | 43.1 |  |
| ClC#CSC1=NC1.F | 16.8 | 53.9 | loss of hydrogen fluoride |
| FC(=S)CNC#CCl | -13.4 | 58.3 |  |
| C/N=C(\F)SC#CCl | -16.1 | 60.0 |  |
| C/N=C(/F)SC#CCl | -15.8 | 62.4 |  |
| FC1=NC1.SC#CCl | 32.0 | 65.4 |  |